Isomers, calculated energies in kcal/mol (electronic energies, gas phase; best shapes found; machine-learned potential, ±0.5 kcal/mol)

CCSC(=O)C(C)(C)S  0
CCOC(=S)C(C)(C)S  12
CCOC(=S)C(C)CS  14
CCOC1(S)SC1(C)C  23

---

CC(CN)C(=O)[O-]  0
C/C(CN)=C(\[O-])O  26
C/C(CN)=C(/[O-])O  26

---

COc1ccc(C(C)C(=O)[O-])cc1  0
COc1ccc(/C(C)=C(\[O-])O)cc1  13
CO/C([O-])=C/c1ccc(OC)cc1  25
COc1[c-]cc(C(C)C(=O)O)cc1  46

---

CC(=O)[SiH](N)O  0
C=C(O)[SiH](N)O  6
C[C@]1(O)O[Si@H]1N  32
C/C(O)=[Si](/N)O  39